Computed reactions, easiest found (electronic energies, gas phase; reactants and products apart; closed-shell steps only; machine-learned potential)

Reactant: C1=CCCC1.[N-]=[N+]=N
Product: [N-]=[N+]=NC1CCCC1
Barrier: 22.3 ± 0.6 kcal/mol
Reaction energy: -18.7 ± 0.6 kcal/mol

Reactant: C1=CCCC1.[N-]=[N+]=N
Product: C1C[C@H]2N=NN[C@H]2C1
Barrier: 23.4 ± 0.6 kcal/mol
Reaction energy: -27.4 ± 0.6 kcal/mol

Reactant: C1=CCCC1.[N-]=[N+]=N
Product: N=NN1[C@H]2CCC[C@H]21
Barrier: 33.3 ± 0.6 kcal/mol
Reaction energy: 7.3 ± 0.6 kcal/mol

Reactant: C1=CCCC1.[N-]=[N+]=N
Product: N=[N+]([NH-])C1C=CCC1
Barrier: 47.1 ± 0.6 kcal/mol
Reaction energy: 5.0 ± 0.6 kcal/mol

Reactant: C#CCC1C=CCC1.CS
Product: C=C(CC1C=CCC1)SC
Barrier: 50.8 ± 0.7 kcal/mol
Reaction energy: -36.2 ± 0.7 kcal/mol

Reactant: C#CCC1C=CCC1.CS
Product: C=C(CS)CC1C=CCC1
Barrier: 80.0 ± 2.1 kcal/mol
Reaction energy: -36.2 ± 0.7 kcal/mol

Reactant: C=CC(=C)/C(O)=C(/C)C=O
Product: C=CC1=C(O)C(C)=COC1
Barrier: 21.2 ± 0.4 kcal/mol
Reaction energy: -1.4 ± 0.4 kcal/mol

Reactant: C=CC(=C)/C(O)=C(/C)C=O
Product: C=CC1=C(O)C(C)(C=O)C1
Barrier: 35.2 ± 0.5 kcal/mol
Reaction energy: 7.7 ± 0.4 kcal/mol

Reactant: C=CC(=C)/C(O)=C(/C)C=O
Product: C=CC1=C(O)C(C)C(=O)C1
Barrier: 44.0 ± 2.0 kcal/mol
Reaction energy: -19.8 ± 0.4 kcal/mol

Reactant: C=CC(=C)/C(O)=C(/C)C=O
Product: C/C=C1\CC(=O)C(C)=C1O
Barrier: 63.9 ± 0.5 kcal/mol
Reaction energy: -31.0 ± 0.4 kcal/mol

Reactant: CC(O)C1=C(C(F)F)C1
Product: C/C(O)=C1/C/C1=C\F.F
Barrier: 63.1 ± 0.6 kcal/mol
Reaction energy: 6.8 ± 0.6 kcal/mol

Reactant: CC(O)C1=C(C(F)F)C1
Product: C/C(=C1\OC1C)C(F)F
Barrier: 65.2 ± 0.6 kcal/mol
Reaction energy: -19.1 ± 0.6 kcal/mol

Reactant: CC(O)C1=C(C(F)F)C1
Product: C/C=C1/CC1(O)C(F)F
Barrier: 67.0 ± 0.6 kcal/mol
Reaction energy: -15.6 ± 0.6 kcal/mol

Reactant: CC(O)C1=C(C(F)F)C1
Product: C[C@H]1O[C@@]12C[C@H]2C(F)F
Barrier: 68.3 ± 0.7 kcal/mol
Reaction energy: -8.6 ± 0.6 kcal/mol

Reactant: CC(O)C1=C(C(F)F)C1
Product: C/C=C1\CC1=C(F)F.O
Barrier: 70.3 ± 0.6 kcal/mol
Reaction energy: 10.8 ± 0.6 kcal/mol

Reactant: CC(O)C1=C(C(F)F)C1
Product: C/C=C1/CC1=C(F)F.O
Barrier: 70.7 ± 0.6 kcal/mol
Reaction energy: 10.5 ± 0.6 kcal/mol

Reactant: CC(O)C1=C(C(F)F)C1
Product: CC(O)C1=CC/1=C/F.F
Barrier: 76.6 ± 0.7 kcal/mol
Reaction energy: 23.7 ± 0.6 kcal/mol

Reactant: CC(O)C1=C(C(F)F)C1
Product: C.O/C=C1C=C/1C(F)F
Barrier: 78.5 ± 2.1 kcal/mol
Reaction energy: 31.0 ± 0.6 kcal/mol

Reactant: CNC1C=C(/C(N)=C(/O)F)C1
Product: C=C(/C=C/NC)/C(N)=C(/O)F
Barrier: 28.0 ± 0.8 kcal/mol
Reaction energy: -10.4 ± 0.8 kcal/mol

Reactant: CNC1C=C(/C(N)=C(/O)F)C1
Product: C=C(/C=C\NC)/C(N)=C(/O)F
Barrier: 36.8 ± 0.8 kcal/mol
Reaction energy: -11.0 ± 0.8 kcal/mol

Reactant: CNC1C=C(/C(N)=C(/O)F)C1
Product: CNC1C=C(C(N)=C=O)C1.F
Barrier: 57.5 ± 0.8 kcal/mol
Reaction energy: 16.7 ± 0.8 kcal/mol

Reactant: CNC1C=C(/C(N)=C(/O)F)C1
Product: CNC1CC(=C(N)C(=O)F)C1
Barrier: 67.6 ± 0.8 kcal/mol
Reaction energy: -24.8 ± 0.8 kcal/mol

Reactant: CNC1C=C(/C(N)=C(/O)F)C1
Product: C=C(C/C=N/C)/C(N)=C(/O)F
Barrier: 71.6 ± 0.8 kcal/mol
Reaction energy: -12.0 ± 0.8 kcal/mol

Reactant: CNC1C=C(/C(N)=C(/O)F)C1
Product: C/N=C/C=C(C)/C(N)=C(/O)F
Barrier: 91.2 ± 0.8 kcal/mol
Reaction energy: -17.5 ± 0.8 kcal/mol

Reactant: BO.O=CC1C=CCC1
Product: OBOCC1C=CCC1
Barrier: 14.6 ± 0.6 kcal/mol
Reaction energy: -52.9 ± 0.6 kcal/mol

Reactant: BO.O=CC1C=CCC1
Product: BO[C@H](O)[C@@H]1C=CCC1
Barrier: 37.2 ± 0.6 kcal/mol
Reaction energy: -10.5 ± 0.6 kcal/mol

Reactant: BO.O=CC1C=CCC1
Product: BO[C@H]1CC[C@H](C=O)C1
Barrier: 50.0 ± 0.6 kcal/mol
Reaction energy: -14.8 ± 0.6 kcal/mol

Reactant: BO.O=CC1C=CCC1
Product: BO[C@H]1CCC[C@H]1C=O
Barrier: 50.5 ± 0.6 kcal/mol
Reaction energy: -13.4 ± 0.6 kcal/mol

Reactant: BO.O=CC1C=CCC1
Product: BO[C@H]1CC[C@@H](C=O)C1
Barrier: 51.6 ± 0.6 kcal/mol
Reaction energy: -14.6 ± 0.6 kcal/mol

Reactant: BO.O=CC1C=CCC1
Product: BO[C@H]1CCC[C@@H]1C=O
Barrier: 53.5 ± 0.6 kcal/mol
Reaction energy: -13.1 ± 0.6 kcal/mol

Reactant: CCSNS
Product: CC[SH+]N[S-]
Barrier: 40.4 ± 0.4 kcal/mol
Reaction energy: 37.2 ± 0.4 kcal/mol

Reactant: CCSNS
Product: CC.S=[NH+][S-]
Barrier: 57.0 ± 0.4 kcal/mol
Reaction energy: 19.8 ± 0.4 kcal/mol

Reactant: CCSNS
Product: C=C.SNS
Barrier: 59.7 ± 0.4 kcal/mol
Reaction energy: 29.0 ± 0.4 kcal/mol

Reactant: C=COC.OC1C=CCC1
Product: CO[C@H](C)O[C@H]1C=CCC1
Barrier: 48.0 ± 0.4 kcal/mol
Reaction energy: -20.7 ± 0.4 kcal/mol

Reactant: C=COC.OC1C=CCC1
Product: CO/C=C/[C@H]1CC[C@H](O)C1
Barrier: 86.8 ± 0.4 kcal/mol
Reaction energy: -22.7 ± 0.4 kcal/mol

Reactant: CC(C)(N=C=C=O)C1CCO1
Product: CC(C)=CCCOC(=O)C#N
Barrier: 34.8 ± 0.8 kcal/mol
Reaction energy: -61.5 ± 0.8 kcal/mol

Reactant: CC(C)(N=C=C=O)C1CCO1
Product: C=C.CC(C)(C=O)N=C=C=O
Barrier: 64.8 ± 0.8 kcal/mol
Reaction energy: 9.9 ± 0.8 kcal/mol

Reactant: CC(C)(N=C=C=O)C1CCO1
Product: C=CC(C)(C)N=C=C=O.C=O
Barrier: 70.3 ± 0.8 kcal/mol
Reaction energy: 14.2 ± 0.8 kcal/mol

Reactant: CS[C@H](N)[C@@]1(O)C[C@H]1C
Product: CS.C[C@@H]1C[C@]1(O)C=N
Barrier: 43.0 ± 0.7 kcal/mol
Reaction energy: 17.1 ± 0.6 kcal/mol

Reactant: CS[C@H](N)[C@@]1(O)C[C@H]1C
Product: CSC(N)C(=O)C(C)C
Barrier: 66.4 ± 0.6 kcal/mol
Reaction energy: -21.2 ± 0.6 kcal/mol

Reactant: CS[C@H](N)[C@@]1(O)C[C@H]1C
Product: CCCC(=O)C(N)SC
Barrier: 70.6 ± 0.7 kcal/mol
Reaction energy: -19.9 ± 0.6 kcal/mol

Reactant: CS[C@H](N)[C@@]1(O)C[C@H]1C
Product: CS[C@H](N)C1=C[C@H]1C.O
Barrier: 81.6 ± 0.6 kcal/mol
Reaction energy: 39.0 ± 0.6 kcal/mol

Reactant: CS[C@H](N)[C@@]1(O)C[C@H]1C
Product: CS/C(N)=C1\CC1C.O
Barrier: 83.2 ± 0.6 kcal/mol
Reaction energy: 19.6 ± 0.6 kcal/mol

Reactant: C#CCC(=C)CC1O[B-]1(O)O
Product: C#CCC(=C)C[CH-]OB(O)O
Barrier: 24.7 ± 0.8 kcal/mol
Reaction energy: 22.6 ± 0.8 kcal/mol

Reactant: C#CCC(=C)CC1O[B-]1(O)O
Product: C#CCC(=[CH-])CC(O)B(O)O
Barrier: 72.0 ± 0.8 kcal/mol
Reaction energy: 34.8 ± 0.8 kcal/mol

Reactant: C1=CCC=C1.ClC1C=CCC1
Product: Cl[C@H]1CC[C@H]2[C@@H]1[C@H]1C=C[C@@H]2C1
Barrier: 17.2 ± 0.8 kcal/mol
Reaction energy: -27.1 ± 0.8 kcal/mol

Reactant: C1=CCC=C1.ClC1C=CCC1
Product: Cl[C@H]1CCC[C@@H]1C1C=CC=C1
Barrier: 30.4 ± 0.8 kcal/mol
Reaction energy: -22.4 ± 0.8 kcal/mol

Reactant: C1=CCC=C1.ClC1C=CCC1
Product: Cl[C@H]1CC=C[C@@H]1[C@H]1C=CCC1
Barrier: 37.6 ± 0.8 kcal/mol
Reaction energy: -19.2 ± 0.8 kcal/mol

Reactant: C1=CCC=C1.ClC1C=CCC1
Product: Cl[C@H]1C=CC[C@@H]1[C@H]1C=CCC1
Barrier: 51.6 ± 2.1 kcal/mol
Reaction energy: -19.5 ± 0.8 kcal/mol

Reactant: C1=CCC=C1.ClC1C=CCC1
Product: Cl[C@]1([C@@H]2C=CCC2)C=CCC1
Barrier: 82.5 ± 0.8 kcal/mol
Reaction energy: -21.6 ± 0.8 kcal/mol